Lowest calculated barriers found (electronic energies, gas phase; reactants and products apart; closed-shell steps only; from a machine-learned potential)

Reactions of C[Si](C)(C)O/C=C\CN

| product | reaction energy (kcal/mol) | barrier (kcal/mol) |
|---|---|---|
| C=CO[Si](C)(C)C.C=N | 22 ± 1 | 76 ± 2 |
| C[Si](C)(C)OCC1CN1 | 12 ± 1 | 87 ± 1 |

---

Reactions of CC1(S)SC(=O)CC(=O)C1=O

| product | reaction energy (kcal/mol) | barrier (kcal/mol) |
|---|---|---|
| C[C@@]12SC(=O)CC(=O)[C@]1(O)S2 | -4 ± 1 | 41 ± 1 |
| C[C@@]12SC(=O)C[C@@](O)(S1)C2=O | -3 ± 1 | 41 ± 1 |
| CC(=S)C(=O)C(=O)CC(O)=S | 15 ± 1 | 42 ± 1 |
| CC(=S)C(=O)C(=O)CC(=O)S | 14 ± 1 | 48 ± 1 |
| CC(=S)SC(=O)CC(O)=C=O | 32 ± 1 | 51 ± 1 |

---

Reactions of O=C=C=NC(=O)N1CC1

| product | reaction energy (kcal/mol) | barrier (kcal/mol) |
|---|---|---|
| C=[N+]1CC(=C=O)N=C1[O-] | -28 ± 1 | 38 ± 1 |
| C1=NC1.O=C=CN=C=O | 3 ± 1 | 42 ± 1 |
| C=C/N=C(\O)N=C=C=O | -4 ± 1 | 58 ± 2 |
| C1CN1C1=NC2=C(O1)O2 | 73 ± 2 | 77 ± 2 |

---

Reactions of CC(CCl)N(O)O

| product | reaction energy (kcal/mol) | barrier (kcal/mol) |
|---|---|---|
| CC(CCl)N=O.O | -9 ± 1 | 41 ± 1 |
| C/C(CCl)=N/O.O | -26 ± 1 | 55 ± 1 |
| CC/C=[N+](\[O-])O.Cl | 11 ± 1 | 68 ± 1 |
| C=C(C)N(O)O.Cl | 18 ± 1 | 69 ± 1 |
| CC(Cl)CN(O)O | -1 ± 1 | 72 ± 2 |
| CN(O)C(O)CCl | -22 ± 1 | 89 ± 1 |

---

Reactions of C=CC(F)(F)N=C=O

| product | reaction energy (kcal/mol) | barrier (kcal/mol) |
|---|---|---|
| C=C/C(F)=N\C(=O)F | 2 ± 1 | 48 ± 1 |
| N#COCC=C(F)F | 34 ± 1 | 52 ± 1 |
| O=C1CC(F)C(F)=N1 | -1 ± 1 | 71 ± 1 |
| O=C1C2CN1C2(F)F | 54 ± 1 | 79 ± 1 |
| OC1=NC(F)(F)C=C1 | 0 ± 1 | 83 ± 1 |

---

Reactions of CCC#CCO.CONB(C)C

| product | reaction energy (kcal/mol) | barrier (kcal/mol) |
|---|---|---|
| CC/C(C)=C(\CO)B(C)NOC | -34 ± 1 | 41 ± 1 |